Loss of hydrogen bromide: 6 computed examples (gas phase, electronic energies; products apart; closed-shell steps only)

(barrier, reaction energy; kcal/mol)
C[C@H]1CCC[C@](F)(Br)S1 → Br.CC1CCC=C(F)S1: 36 ± 1, 20 ± 1
C[C@H](N=C=C=S)[C@H](O)Br → Br.CC(C=O)N=C=C=S: 36 ± 2, 16 ± 2
C/C=C1/N[C@H](C)[C@@H](Br)S1 → Br.C/C=C1/NC(C)=CS1: 41 ± 1, 13 ± 1
C=CC(Cl)(Br)CCC → Br.C=C/C(Cl)=C\CC: 45 ± 2, 15 ± 1
COC(C)N([SiH3])CCBr → Br.C=CN([SiH3])C(C)OC: 57 ± 1, 15 ± 1
CNC(CBr)NC → Br.C=C(NC)NC: 60 ± 1, 11 ± 1